Computed reactions, easiest found (gas phase, electronic energies; products apart; machine-learned potential, ±0.7 kcal/mol)

C=C1CC1(C)/C(C)=C(/S)Br

| product | reaction energy (kcal/mol) | barrier (kcal/mol) | kind |
|---|---|---|---|
| Br.C=C1CC1(C)C(C)=C=S | +18.1 | 44.3 | loss of hydrogen bromide |
| C[C@]12C[C@@]1(C)[C@]2(C)C(=S)Br | +2.7 | 45.7 |  |
| C#CC/C(C)=C(\C)C(S)Br | -1.5 | 57.3 |  |